Hydrogen shift, calculated reaction energy and barrier (gas phase, electronic energies; closed-shell steps only)

(reaction energy, barrier; kJ/mol)
CC1=C=C(C)NCSC1 → CC1=C[C-](C)[NH+]=CSC1: -25 ± 3, 172 ± 3
CC1=NN(C)CC1 → CC1C[CH-][N+](C)=N1: +102 ± 2, 241 ± 2
CC1=NN(C)CC1 → CC1=CC[NH+](C)[N-]1: +155 ± 2, 242 ± 2
FCOC1CCBO1 → FCOC1=[O+][BH2-]CC1: +118 ± 2, 249 ± 2
CCC1CB(C)O1 → CCC1=[O+][BH-](C)C1: +124 ± 2, 259 ± 2
O=NC1=NSC(O)C(=S)N1 → O=NC1=[NH+]C([S-])=C(O)SN1: +94 ± 9, 260 ± 9
CN1CC(C(=N)F)N=CN1 → C[NH+]1C/C(=C(\[NH-])F)N=CN1: +191 ± 3, 279 ± 3
CN1CCON(S)C1 → C[NH+]1C[CH-]ON(S)C1: +285 ± 2, 320 ± 2
CC1CN(CF)C1=S → CC1=C([S-])[NH+](CF)C1: +135 ± 2, 351 ± 2
C/C=C(\C)C(S)C1COC1 → C/C=C(\C)C(S)[C-]1C[OH+]C1: +349 ± 3, 363 ± 3
C[C@@H]1CO[C@H]1[C@@H](C)C#CO → C[C-]1C[OH+][C@H]1[C@@H](C)C#CO: +361 ± 2, 378 ± 2